Computed activation energies (gas phase, electronic energies; closed-shell steps only; machine-learned potential)

{"reactant": "ClCN1C=CS1", "reactions_kcal_mol": [{"product": "S=C/C=N/CCl", "barrier": 23.2, "error": 2.0, "type": "ring opening"}, {"product": "S=C/C=N\\CCl", "barrier": 36.4, "error": 2.1, "type": "ring opening"}]}

---

{"reactant": "S/C=C1/CC=C/C1=N/S", "reactions_kcal_mol": [{"product": "S=CC1=C(NS)C=CC1", "barrier": 26.2, "error": 0.6, "type": "[1,5] hydrogen shift"}, {"product": "S=CC1CC=C/C1=N/S", "barrier": 32.6, "error": 0.6}, {"product": "[S-]/[NH+]=C1/C=CC/C1=C/S", "barrier": 44.0, "error": 0.6, "type": "[1,2] hydrogen shift"}, {"product": "C1=CC2N=[SH]SC=C2C1", "barrier": 44.2, "error": 0.7}]}

---

{"reactant": "CCC(O)C(C)=C=C(C)C", "reactions_kcal_mol": [{"product": "CC[C@@H]1O[C@@]1(C)C=C(C)C", "barrier": 66.6, "error": 0.4}, {"product": "CC.CC(C)=C=C(C)C=O", "barrier": 89.4, "error": 0.4, "type": "loss of ethane"}]}

---

{"reactant": "C#CSC", "reactions_kcal_mol": [{"product": "CC=C=S", "barrier": 64.6, "error": 2.0, "type": "[1,3] shift of a group"}, {"product": "CC1=CS1", "barrier": 67.6, "error": 0.3}, {"product": "C#C.C=S", "barrier": 81.9, "error": 2.0, "type": "loss of acetylene"}]}

---

{"reactant": "C=C1N[SiH](N)C1=O", "reactions_kcal_mol": [{"product": "CC(=C=O)N[Si-]=[NH2+]", "barrier": 58.3, "error": 0.5}, {"product": "C=C(C=O)N[SiH]=N", "barrier": 70.7, "error": 0.5}, {"product": "C=C=N.N[SiH]=C=O", "barrier": 77.0, "error": 0.6, "type": "retro-[2+2] cycloaddition"}, {"product": "C=C(C=O)/N=[SiH]\\N", "barrier": 81.9, "error": 0.5}]}

---

{"reactant": "B[C@@H](C)O[C@@]1(C)NO1", "reactions_kcal_mol": [{"product": "[BH3-]C/C=[O+]/C1(C)NO1", "barrier": 27.0, "error": 0.6}, {"product": "BC(C)O/C(C)=N/O", "barrier": 60.4, "error": 0.6}]}

---

{"reactant": "CCCC(=O)C#CCl", "reactions_kcal_mol": [{"product": "C=CC.O=C=C=CCl", "barrier": 49.5, "error": 0.6, "type": "loss of propene"}, {"product": "CCCC1=C(Cl)C1=O", "barrier": 65.4, "error": 0.6}, {"product": "O=C1CCC/C1=C/Cl", "barrier": 65.4, "error": 2.1}, {"product": "CC/C=C(/O)C#CCl", "barrier": 68.8, "error": 0.6, "type": "[1,3] hydrogen shift"}]}

---

{"reactant": "C[C@@H]1SC=C[C@H]1C=C=O", "reactions_kcal_mol": [{"product": "C#CO[C@H]1C=C[C@H](C)S1", "barrier": 55.2, "error": 0.6, "type": "[3,3] sigmatropic shift"}, {"product": "C=CC(C=C=O)/C=C\\S", "barrier": 64.7, "error": 0.7}, {"product": "C=CS/C=C\\C=C\\C=O", "barrier": 67.4, "error": 2.1}, {"product": "C=CC(C=C=O)CC=S", "barrier": 69.3, "error": 2.1}, {"product": "CC/C(C=C=O)=C\\C=S", "barrier": 73.9, "error": 0.7}]}